Easiest reactions found, calculated (electronic energies, gas phase; relative to separate molecules; ±4 kJ/mol)

Start: CCC(=S)CCl.NOC1=C(S)C1

| product | barrier (kJ/mol) | reaction energy (kJ/mol) | kind |
|---|---|---|---|
| CC/C(=C\Cl)S[C@]1(ON)C[C@H]1S | 55 | -196 | addition |
| CC[C@H](CCl)S[C@@]1(ON)CC1=S | 55 | -158 | addition |
| CC/C(=C/Cl)S[C@]1(ON)C[C@H]1S | 71 | -185 | addition |